Reactions found by calculation (gas phase, electronic energies; products apart; from a machine-learned potential, ±1.5 kJ/mol)

reactant: O=[C:1]([Cl:2])[CH2:3]Cl
product: O=[C:1]=[CH:3]Cl.[ClH:2]
bonds: broken C1–Cl2, C3–H4; formed Cl2–H4
barrier: 220 kJ/mol
reaction energy: 137 kJ/mol

reactant: ClC([CH2:1]Cl)=[O:2]
product: Cl/C(=[CH:1]\Cl)[OH:2]
bonds: broken C1–H3; formed O2–H3
barrier: 309 kJ/mol
reaction energy: 77 kJ/mol

reactant: Cl[C:2](=[O:1])[CH2:3][Cl:4]
product: Cl[C:2]1([Cl:4])[O:1][CH2:3]1
bonds: broken C3–Cl4; formed O1–C3, C2–Cl4
barrier: 332 kJ/mol
reaction energy: 140 kJ/mol

reactant: O=[C:1]([Cl:2])[CH2:3]Cl
product: Cl[CH2:3][Cl:2].[O+]#[C-:1]
bonds: broken C1–Cl2, C1–C3; formed Cl2–C3
barrier: 361 kJ/mol
reaction energy: 46 kJ/mol

reactant: O=[C:1]([Cl:2])[CH2:3]Cl
product: O=[CH:1][CH:3](Cl)[Cl:2]
bonds: broken C1–Cl2, C3–H4; formed C1–H4, Cl2–C3
barrier: 419 kJ/mol
reaction energy: 55 kJ/mol